Calculated relative energies of isomers, kcal/mol (gas phase, electronic energies; best shapes found; machine-learned potential, ±0.6 kcal/mol)

isomer,energy
BCC(=O)/C(=C/C)CC,0
CCC1(CC)BCC1=O,2
BCC(=O)/C(=C\C)CC,4
B=CC(=O)C(CC)CC,14
C=BC(C=O)(CC)CC,17